Computed reactions, easiest found (gas phase, electronic energies; reactants and products apart; machine-learned potential, ±0.8 kcal/mol)

reaction, barrier, reaction energy (kcal/mol)
C1[SiH2][C@H]2S[C@@H]12.O[C@]1(S)C[C@H]1Cl>>C1[SiH2][C@H]2S[C@@H]12.O=C(S)CCCl  52.3  -29.6